Computed reactions, easiest found (gas phase, electronic energies; reactants and products apart; closed-shell steps only)

reactant: C[C@@H](N)[C@H]1CCC=N1
product: C1=NCCC1.CC=N
barrier: 56.1 ± 0.6 kcal/mol
reaction energy: 22.3 ± 0.6 kcal/mol

reactant: C[C@@H](N)[C@H]1CCC=N1
product: C[C@H]1N[C@@H]2CC[C@H]1N2
barrier: 61.0 ± 0.6 kcal/mol
reaction energy: 1.4 ± 0.6 kcal/mol

reactant: C[C@@H](N)[C@H]1CCC=N1
product: CC([NH3+])C1=N[CH-]CC1
barrier: 65.6 ± 0.6 kcal/mol
reaction energy: 58.5 ± 0.6 kcal/mol

reactant: C[C@@H](N)[C@H]1CCC=N1
product: C=CC1CCC=N1.N
barrier: 69.9 ± 0.6 kcal/mol
reaction energy: 19.8 ± 0.6 kcal/mol

reactant: C[C@@H](N)[C@H]1CCC=N1
product: CC[C@H]1N=CN[C@@H]1C
barrier: 82.8 ± 0.6 kcal/mol
reaction energy: -3.3 ± 0.6 kcal/mol

reactant: C[C@@H](N)[C@H]1CCC=N1
product: C.N=CC1CCC=N1
barrier: 87.8 ± 2.1 kcal/mol
reaction energy: 18.3 ± 0.6 kcal/mol

reactant: C[C@@H](N)[C@H]1CCC=N1
product: C=C/N=C(\C)C(C)N
barrier: 92.5 ± 0.6 kcal/mol
reaction energy: 16.4 ± 0.6 kcal/mol

reactant: C[C@@H](N)[C@H]1CCC=N1
product: N[C@@H]1C[C@@H]2CC[C@H]1N2
barrier: 103.0 ± 0.6 kcal/mol
reaction energy: -0.1 ± 0.6 kcal/mol

* * *

reactant: C=C(O)O/C(CC)=N\NC
product: C=C=O.CCC(=O)NNC
barrier: 40.4 ± 0.7 kcal/mol
reaction energy: -2.2 ± 0.7 kcal/mol

reactant: C=C(O)O/C(CC)=N\NC
product: CC(=O)O.CC=C=NNC
barrier: 46.1 ± 0.7 kcal/mol
reaction energy: 5.5 ± 0.7 kcal/mol

reactant: C=C(O)O/C(CC)=N\NC
product: C=C=O.CC/C(O)=N/NC
barrier: 47.0 ± 0.7 kcal/mol
reaction energy: 4.7 ± 0.7 kcal/mol

reactant: C=C(O)O/C(CC)=N\NC
product: CC/C(=N/NC)OC(C)=O
barrier: 51.0 ± 0.7 kcal/mol
reaction energy: -23.9 ± 0.7 kcal/mol

reactant: C=C(O)O/C(CC)=N\NC
product: CC(=O)O.CCC#[N+][N-]C
barrier: 57.6 ± 0.7 kcal/mol
reaction energy: 14.1 ± 0.7 kcal/mol

* * *

reactant: CC(C)N=O.Cc1ccc(F)o1
product: CC(C)=NOC1(C)CC=C(F)O1
barrier: 31.8 ± 0.9 kcal/mol
reaction energy: -27.3 ± 0.8 kcal/mol

reactant: CC(C)N=O.Cc1ccc(F)o1
product: CC(C)=NO[C@@H]1C=C(F)O[C@H]1C
barrier: 32.4 ± 0.9 kcal/mol
reaction energy: -23.1 ± 0.8 kcal/mol

reactant: CC(C)N=O.Cc1ccc(F)o1
product: C[C@@H](C[C@@]1(C)C=C[C@H](F)O1)N=O
barrier: 64.2 ± 0.8 kcal/mol
reaction energy: -14.5 ± 0.8 kcal/mol

* * *

reactant: C[C@@H](F)[C@@]1(C)C[C@@H]1C
product: C=C[C@@]1(C)C[C@@H]1C.F
barrier: 57.2 ± 0.6 kcal/mol
reaction energy: 17.4 ± 0.6 kcal/mol

reactant: C[C@@H](F)[C@@]1(C)C[C@@H]1C
product: CC(C)=C(C)C(C)F
barrier: 69.6 ± 0.6 kcal/mol
reaction energy: -5.4 ± 0.6 kcal/mol

reactant: C[C@@H](F)[C@@]1(C)C[C@@H]1C
product: C/C=C(\C)CC(C)F
barrier: 70.6 ± 0.6 kcal/mol
reaction energy: -6.4 ± 0.6 kcal/mol

reactant: C[C@@H](F)[C@@]1(C)C[C@@H]1C
product: C=C(C)[C@H](C)[C@@H](C)F
barrier: 73.3 ± 2.1 kcal/mol
reaction energy: -5.8 ± 0.6 kcal/mol

reactant: C[C@@H](F)[C@@]1(C)C[C@@H]1C
product: C=C(CCC)C(C)F
barrier: 77.7 ± 2.1 kcal/mol
reaction energy: -3.7 ± 0.6 kcal/mol

reactant: C[C@@H](F)[C@@]1(C)C[C@@H]1C
product: C=C(C(C)C)C(C)F
barrier: 79.8 ± 2.1 kcal/mol
reaction energy: -3.7 ± 0.6 kcal/mol